Substituent effects on [R]C1=CCC1 with vinyl alcohol (addition), computed (gas phase, no zero-point energy; relative to separate molecules; lowest routes found; from a machine-learned potential)

R = difluoromethyl: C=CO.FC(F)C1=CCC1 → C=COC1(C(F)F)CCC1

| R | barrier (kcal/mol) | reaction energy (kcal/mol) |
|---|---|---|
| methyl | 46.4 ± 0.3 | -19.5 ± 0.3 |
| silyl | 47.8 ± 0.6 | -14.6 ± 0.6 |
| oxiranyl | 50.3 ± 0.4 | -19.1 ± 0.4 |
| difluoromethyl | 50.5 ± 0.7 | -21.0 ± 0.7 |
| acetyl | 51.6 ± 0.4 | -17.3 ± 0.4 |